Loss of hydrogen chloride: 6 computed examples (electronic energies, gas phase; products apart; closed-shell steps only; ±0.03 eV)

barrier, reaction energy in eV
CN(C)PC(C)(N)Cl → C/C(N)=P/N(C)C.Cl: 0.79, +0.54
COCC(C)(O)Cl → COCC(C)=O.Cl: 1.49, +0.48
N=C[C@H](OC=O)[C@@H](N)Cl → Cl.N=C/C(=C/N)OC=O: 1.56, +0.58
COC/C=C(\N)Cl → COCC=C=N.Cl: 2.04, +1.05
C/C(Cl)=C(/N)C(Cl)=C=N → C=C(Cl)C(N)=C=C=N.Cl: 2.40, +1.05
C=C1CC[C@H]2[C@@](C)(Cl)C[C@@]12F → C=C1C[C@@]2(F)C(=C)CC[C@@H]12.Cl: 2.51, +0.98